Easiest reactions found, calculated (gas phase, electronic energies; reactants and products apart; closed-shell steps only; from a machine-learned potential)

product, reaction energy, barrier (kcal/mol)

CC1(O)ONC1=S
C/C(O)=C(/[S-])[NH+]=O	3.6 ± 2.1	20.1 ± 0.5  (ring opening)
CC(=O)O.N=C=S	-59.1 ± 0.5	28.3 ± 2.1  (retro-[2+2] cycloaddition)
CC1(O)ON=C1S	1.0 ± 0.5	45.5 ± 0.5  ([1,3] hydrogen shift)
C[C@]1(O)ON2S[C@H]21	15.0 ± 0.5	54.7 ± 0.5

* * *

C#COC(O)(CC)SN
C=C=O.CCC(=O)SN	-29.3 ± 0.7	18.4 ± 0.6  (loss of ketene)
C#CO.CCC(=O)SN	4.3 ± 0.6	34.4 ± 0.6
C#COC(=O)CC.NS	8.3 ± 0.6	50.4 ± 0.6

* * *

COC1(CN)C=C(Cl)CNC1
C=O.NCC1=CC(Cl)CNC1	10.4 ± 0.8	48.3 ± 0.8  (loss of formaldehyde)
CO.NCC1=CC(Cl)=CNC1	11.8 ± 0.8	65.2 ± 0.8  (loss of methanol)
CO.N/C=C1\C=C(Cl)CNC1	8.6 ± 0.8	67.4 ± 0.8  (loss of methanol)

* * *

C/C(F)=C/CC(=N)N
C=C(F)C1CC1(N)N	25.7 ± 0.6	57.4 ± 0.6
C=CC(C)F.N#CN	22.7 ± 0.6	57.8 ± 0.6
C/C(F)=C/C=C(N)N	4.2 ± 0.6	59.7 ± 0.6  ([1,3] hydrogen shift)
C/C(F)=C/CC#N.N	10.2 ± 0.6	65.8 ± 0.6  (loss of ammonia)
C=CC(C)F.N=C=N	26.1 ± 0.6	69.2 ± 0.6
C=C=CCC(=N)N.F	28.8 ± 0.6	73.7 ± 0.6  (loss of hydrogen fluoride)
C/C=C(/C)F.N=C=N	21.9 ± 0.6	94.4 ± 0.6

* * *

CC[C@H]1CC(=N)N(C)[C@@H]1C
C=CC(CC)C/C(N)=N/C	19.5 ± 0.7	70.2 ± 0.7

* * *

CNC(C#C/C=C/Br)NOC
C#C/C=C/Br.CN/C=N/OC	7.2 ± 0.8	58.9 ± 0.8
CNC(=C=C=CCBr)NOC	-2.9 ± 0.8	65.8 ± 0.8  ([1,5] hydrogen shift)
CONC1/C(=C\C=C\Br)N1C	3.1 ± 0.8	91.0 ± 0.9
CON[C@H]1C#CC[C@@H](Br)N1C	27.3 ± 0.8	92.1 ± 0.8

* * *

C[C@]12C[C@@]1(CF)CN2
CC1=NCC(CF)C1	-40.3 ± 0.6	57.0 ± 0.6
C=C1CC(CF)CN1	-31.4 ± 0.6	59.3 ± 2.1
C=C1NCC1(C)CF	-13.1 ± 0.6	68.8 ± 0.6
C=C1CC1(CN)CF	1.0 ± 0.6	74.1 ± 0.6
CC1=NCC1(C)CF	-18.1 ± 0.6	88.7 ± 0.6
C=C(CF)/C(C)=N\C	-15.2 ± 0.6	111.6 ± 2.1

* * *

CC1CC=NS1.N#CCN=C=O
C[C@H]1C[C@H](N=C=CN=C=O)NS1	14.3 ± 0.8	34.0 ± 0.8  (addition)
CC1CC=NS1.N=C=CN=C=O	24.6 ± 0.8	59.7 ± 0.8  (hydrogen shift, carried by another molecule)
CC1CC(/C(O)=N\CC#N)=NS1	-11.1 ± 0.8	67.5 ± 1.0  (addition)